Isomers, calculated energies in eV (gas phase, electronic energies; best shapes found; machine-learned potential)

CP(C)C=C=CC(N)=O  0.00
CP(C)C=C=CC(=N)O  0.52 ± 0.03
CP(C)C=C=C=C(N)O  1.35 ± 0.03
CP(C)C#C/C=C(\[NH3+])[O-]  1.40 ± 0.03

O=C(O)C=C=CC1CC1  0.00
OC(O)=CC#CC1CC1  0.76 ± 0.02
OC(O)=C=C=CC1CC1  1.54 ± 0.02

CC(=O)NC/N=C(/C)N  0.00
C/C(N)=N/C/N=C(\C)O  0.66 ± 0.03
C=C(O)NCNC(C)=N  1.15 ± 0.03
C=C(N)NC/N=C(\C)O  1.15 ± 0.03
C=C(O)NC/N=C(/C)N  1.21 ± 0.03
C=C([NH3+])[N-]C/N=C(\C)O  3.05 ± 0.03

C=CC1(OC)CCNC1  0.00
C=CC(C)(CN=C)OC  0.48 ± 0.03
C=CC(CCN=C)OC  0.50 ± 0.03
C=C[C-](CCN=C)[OH+]C  3.39 ± 0.03

CC1=CC(N)C(Cl)=C1  0.00
C[C@@H]1/C(=C\Cl)[C@H]1C=N  1.39 ± 0.02
CC(C#CCl)CC=N  1.59 ± 0.02
CC(C#CCl)/C=C/N  1.68 ± 0.02

CS/C=C(/C(C)=O)C1(C)CC1  0.00
CC(=O)/C(=C\CS)C1(C)CC1  0.13 ± 0.03
C/C(O)=C(/C1CS1)C1(C)CC1  0.36 ± 0.03
C/C(O)=C(/CC=S)C1(C)CC1  0.49 ± 0.03
C=C(O)/C(=C/CS)C1(C)CC1  0.57 ± 0.03
C=[S+][CH-]/C(=C(/C)O)C1(C)CC1  1.75 ± 0.03

C=N/C=C\C(C)=N  0.00
C[C@@H]1[C@H]2C=NCN12  0.06 ± 0.02
C=C1C2CNCN12  0.81 ± 0.02
C=NCC1N=C1C  1.04 ± 0.02
C=NCC1(C)C=N1  1.27 ± 0.02
C=NC/C=N\[C]C  1.71 ± 0.02
C=NCN1C=C1C  2.75 ± 0.02

C[C@@H]1[C@H](C)CO[C@H]1O  0.00
C[C@@H]1CO[C@H]1[C@@H](C)O  0.95 ± 0.01
C[C-]1C[OH+][C@H]1[C@@H](C)O  4.41 ± 0.02

O=C(Cl)C1=CCC1=S  0.00
O=C1SCC2=CC12Cl  0.94 ± 0.02
O=C(Cl)C1=CC1C=S  1.22 ± 0.02
O=C(Cl)C1=CC12CS2  1.48 ± 0.02
O=C(Cl)C1=CC/1=C\S  1.56 ± 0.02
O=C(Cl)C1=CC/1=C/S  1.58 ± 0.02
OC(Cl)=C=CC1=CS1  2.52 ± 0.03

CCC(CC)(CCl)/C(Cl)=N\O  0.00
CCC(Cl)(CC)C(CCl)N=O  0.44 ± 0.03
CCC(CC)(CCl)C(Cl)N=O  0.64 ± 0.03